Computed activation energies (gas phase, no zero-point energy; relative to separate molecules; closed-shell steps only)

product, barrier (kJ/mol)

# C[C@]12C[C@H](C1)SC(=S)O2
CC1=CC(SC(=O)S)C1	233 ± 3
C=C1CC(SC(=O)S)C1	250 ± 3
CC1=CC(SC(O)=S)C1	258 ± 3
CC1(OC(=S)S)C=CC1	296 ± 3
CC(=O)CC1CC(=S)S1	329 ± 3

# CCC(C)(OCCl)C1=CCC1
CCC(C)=C1CCC1.O=CCl	166 ± 3
C=CC(=C)C(C)(CC)OCCl	166 ± 3  (ring opening)
C#CC(C)(CC)OCCl.C=C	339 ± 9  (retro-[2+2] cycloaddition)

# C[C@@H]1[C@H](O)C(=O)N(C)[C@@]1(C)O
C/N=C(\O)[C@@H](O)[C@@H](C)C(C)=O	217 ± 3
C[C@H](C=O)[C@](C)(O)N(C)[C]O	253 ± 3
C=C(O)[C@H](C)[C@H](O)/C(O)=N/C	284 ± 3
CCC(O)C(=O)N(C)C(C)=O	368 ± 3
C.C[C@H]1C(=O)N(C)C(=O)[C@H]1O	369 ± 3  (loss of methane)

# C=CC1NO1.NCN(O)CF
NCN(CF)OCCC1NO1	219 ± 3  (addition)
C[C@@H](ON(CN)CF)[C@H]1NO1	226 ± 3  (addition)

# O=C(O)COO
OC1(O)COO1	216 ± 1
OOC=C(O)O	324 ± 1  ([1,3] hydrogen shift)
COO.O=C=O	339 ± 1  (loss of carbon dioxide)

# C=C/C=C/OC.O=[N+]([O-])COO
C=C[C@@H]1ON(COO)O[C@H]1OC	122 ± 4  ([3+2] cycloaddition)

# C[C@@]1(N=C=S)C[C@@H]1N
C[C@@]12C[C@@H]1NC(S)=N2	173 ± 2
C/C(CC=N)=N/C=S	175 ± 2
C=C/C(C)=N\C(N)=S	210 ± 2
CC(/C=C\N)=N/C=S	232 ± 9
CC1=NC(=S)CC1N	239 ± 2  ([1,3] shift of a group)
C=C1CC1N.N#CS	246 ± 2
CC(C)(C=N)N=C=S	366 ± 2

# CN[C@H]1[C@H]2[C@@H](C#N)[C@@H]12
C/N=C/[C@@H]1C[C@@H]1C#N	138 ± 2
CN1C(=N)[C@H]2[C@@H]3[C@H]2[C@@H]31	282 ± 2

# C=C(O)C(=O)S.C=CC(N)(Br)Br
C=C(O)C(=S)OC(C)C(N)(Br)Br	124 ± 4  (addition)
NC(Br)(Br)C1COC(S)=C(O)C1	141 ± 4  ([4+2] cycloaddition)
C=C(O)C(=S)OCCC(N)(Br)Br	144 ± 4  (addition)
C=CC(Br)(Br)NC(O)(S)C(=C)O	183 ± 4  (addition)
C=C(O)C(=O)SCCC(N)(Br)Br	207 ± 4  (addition)

# C[BH2-]/[O+]=C\C=C\CO
CBO[C@@H]1C[C@@H]1CO	199 ± 2

# CC(S)OC#C[SiH3]
CC=S.O=C=C[SiH3]	97 ± 2
C=CS.O=C=C[SiH3]	122 ± 2
CC=S.OC#C[SiH3]	200 ± 2

# C=C1C[C@@H](NO)SC[C@@H]1N
C=C(C)C(N)CS/C=N\O	223 ± 3
C=C(/C=C/NO)C(N)CS	246 ± 3
C=C1CC(=N)SCC1N.O	253 ± 3  (loss of water)
C=C(C/C=N/O)C(N)CS	295 ± 3
C=CCC(NO)SCC=N	443 ± 3